[1,4] hydrogen shift, calculated barrier and reaction energy (gas phase, electronic energies; closed-shell steps only; from a machine-learned potential)

(barrier, reaction energy; kJ/mol)
C=C1NCSC1=S | Cc1[nH+]csc1[S-] | 304 ± 2 | -19 ± 2
C/C=C(C)/C(=C\C)SC | C=[S+][C-](CC)/C(C)=C/C | 341 ± 9 | +125 ± 3
CC1CCN2C1=CCC2(Cl)Cl | CC1CC=[N+]2[C-]1CCC2(Cl)Cl | 345 ± 3 | +154 ± 3
C=C(N)C1(F)N=CC(C)=N1 | C=C([NH-])C1(F)N=CC(C)=[NH+]1 | 195 ± 9 | +162 ± 9
C=C(N)C1(F)N=CC(C)=N1 | C=C([NH-])C1(F)N=C(C)C=[NH+]1 | 199 ± 9 | +166 ± 9
C/[BH-]=C1\C#[N+]CC1=C=O | C/B=C1\C#[N+]C\C1=C/[O-] | 114 ± 9 | +65 ± 9
CCO/C(Br)=C(\C)CC | C/C=[O+]/[C-](Br)C(C)CC | 328 ± 9 | +196 ± 3
O=C(O)C1=CC=CCP1 | O=C(O)C1=[PH]=CC=CC1 | 283 ± 3 | +147 ± 3
OCNC#CN(S)CCl | OCNC=C=[N+]([S-])CCl | 141 ± 3 | +14 ± 3
C=C([O-])OC(F)[S+]=O | CC(=O)OC(F)=S=O | 74 ± 9 | -145 ± 9
CC(=N)N(C=O)NC(C)=O | CC(=N)[N+](=C/O)/N=C(/C)[O-] | 111 ± 3 | +106 ± 3
S[C]C1=CC1 | S=C=C1CC1 | 97 ± 3 | -245 ± 2